Loss of hydrogen sulfide, calculated reaction energy and barrier (gas phase, electronic energies; products apart; closed-shell steps only)

(reaction energy, barrier; kcal/mol)
OC(S)Cl | O=CCl.S | 5.8 ± 0.3 | 48.8 ± 0.3
C[C@H](S)[C@@]1(CC(=O)F)O[C@H]1C | C=C[C@@]1(CC(=O)F)O[C@H]1C.S | 22.1 ± 0.8 | 68.0 ± 0.9
CO[C@@H]([C@@H](O)CO)[C@H](S)Br | CO/C(=C\Br)C(O)CO.S | 19.5 ± 0.7 | 72.4 ± 2.1
C=C(CSC)[C@](C)(S)[C@@H](C)N | C=C(CSC)C(=C)C(C)N.S | 18.1 ± 0.8 | 64.6 ± 0.8
CC(C)[C@H](O)[C@@H](C)S | C/C=C(\O)C(C)C.S | 15.7 ± 0.6 | 71.4 ± 0.6
CCC(C)(S)SC(C)(C)O | C=C(CC)SC(C)(C)O.S | 17.5 ± 0.7 | 57.2 ± 0.7
CC1(C)NC1S | CC1(C)C=N1.S | 28.8 ± 0.4 | 64.4 ± 0.4
NP1C[SiH2]CCC1CS | C=C1CC[SiH2]CP1N.S | 18.6 ± 0.6 | 67.7 ± 0.7
C[C@H](CC[C@H]1CO1)SS | CC(=S)CCC1CO1.S | 21.9 ± 0.6 | 74.4 ± 2.1
C/C(=C(\N)S)C(C)CO | CC(=C=N)C(C)CO.S | 25.8 ± 0.6 | 69.1 ± 0.7
CC(S)(BS)CP | C=C(BS)CP.S | 17.5 ± 0.5 | 48.8 ± 0.5
CC(C)(O)OC(C)(O)S | CC(=O)OC(C)(C)O.S | -7.3 ± 0.6 | 34.1 ± 0.7